Lowest calculated barriers found (gas phase, electronic energies; products apart; ±3 kJ/mol)

**C=C(S)CC(Br)/C=C/N**

| product | reaction energy (kJ/mol) | barrier (kJ/mol) |
|---|---|---|
| C=C(S)CC(N)/C=C/Br | +38 | 165 |
| NC[C@@H]1CC(=S)C[C@H]1Br | -65 | 182 |
| CC(=S)CC(Br)/C=C/N | -17 | 232 |
| C=C1C[C@@H](Br)[C@H](CN)S1 | -61 | 269 |
| C=C(S)CC(Br)CC=N | +7 | 275 |
| C=C(C)S.NC=C=CBr | +170 | 299 |